Computed reactions, easiest found (gas phase, no zero-point energy; products apart; closed-shell steps only; from a machine-learned potential, ±0.03 eV)

**C/C=C(/C)C1(C)ON[SiH2]1**

| product | barrier (eV) | reaction energy (eV) | kind |
|---|---|---|---|
| C=C/C(C)=C(\C)ON[SiH3] | 2.02 | 0.00 |  |
| C/C=C(/C)C1(C)[OH+]N[SiH-]1 | 3.04 | 2.28 | hydrogen shift |
| C.C=C/C(C)=C1/ON[SiH2]1 | 3.16 | 0.60 | loss of methane |

**CC1=C(CN)COC1C#N**

| product | barrier (eV) | reaction energy (eV) | kind |
|---|---|---|---|
| C#N.Cc1cocc1CN | 2.16 | 0.34 | loss of hydrogen cyanide |
| C=C(CN)C(C)(C#N)C=O | 3.51 | 0.09 |  |